Computed reactions, easiest found (electronic energies, gas phase; relative to separate molecules; products apart, ions in contact; closed-shell steps only)

CNC=C(O)O.CNN(C)CN
  CNC(NCN(C)NC)C(O)O   ΔE -16.3 ± 0.8 kcal/mol   Ea = 55.1 ± 0.8 kcal/mol

* * *

C[C@@H]1O[C@@H](Cl)N(CO)C1=O
  C=O.C[C@@H]1O[C@@H](Cl)N=C1O   ΔE 30.9 ± 0.7 kcal/mol   Ea = 31.7 ± 0.7 kcal/mol
  C=O.C[C@@H]1O[C@@H](Cl)NC1=O   ΔE 20.6 ± 0.7 kcal/mol   Ea = 64.6 ± 0.7 kcal/mol
  Cc1oc[n+](CO)c1O.[Cl-]   ΔE 26.9 ± 0.7 kcal/mol   Ea = 88.0 ± 0.7 kcal/mol

* * *

FC1C[SiH2]1
  C=C[SiH2]F   ΔE -66.5 ± 0.3 kcal/mol   Ea = 36.6 ± 0.3 kcal/mol
  C=C(F)[SiH3]   ΔE -14.3 ± 0.3 kcal/mol   Ea = 52.3 ± 0.3 kcal/mol
  F/C=C/[SiH3]   ΔE -17.5 ± 0.3 kcal/mol   Ea = 52.4 ± 0.3 kcal/mol
  C1=C[SiH2]1.F   ΔE 10.7 ± 0.3 kcal/mol   Ea = 61.3 ± 0.3 kcal/mol

* * *

CCCCF.O=C=C(Cl)C=S
  CCC(CF)C(=O)/C(Cl)=C\S   ΔE -29.9 ± 0.8 kcal/mol   Ea = 38.8 ± 0.8 kcal/mol
  CCCC(F)C(=O)/C(Cl)=C\S   ΔE -27.7 ± 0.8 kcal/mol   Ea = 42.4 ± 0.8 kcal/mol
  CCCCC(Cl)(C=S)C(=O)F   ΔE -37.2 ± 0.8 kcal/mol   Ea = 50.1 ± 0.8 kcal/mol
  O/C(CCCCF)=C(/Cl)C=S   ΔE -30.4 ± 0.8 kcal/mol   Ea = 66.8 ± 0.8 kcal/mol
  CC[C@@H](CF)[C@H](S)C(Cl)=C=O   ΔE -14.9 ± 0.8 kcal/mol   Ea = 68.4 ± 0.8 kcal/mol